Easiest reactions found, calculated (gas phase, electronic energies; products apart; closed-shell steps only; machine-learned potential)

Reactions of OC1=C=CCC=C1

| product | reaction energy (eV) | barrier (eV) |
|---|---|---|
| O=C1C=CCC=C1 | -2.42 ± 0.01 | 0.62 ± 0.01 |
| C#C/C(O)=C\C=C | -0.30 ± 0.01 | 1.30 ± 0.02 |
| OC1=CCCC#C1 | +0.71 ± 0.01 | 2.36 ± 0.01 |
| OC1=CC2CC=C12 | +1.27 ± 0.01 | 2.55 ± 0.01 |

Reactions of C[C@H]1[C@H]2CCN(C)[C@]1(C)C2

| product | reaction energy (eV) | barrier (eV) |
|---|---|---|
| C=CCCN(C)/C(C)=C\C | +0.58 ± 0.03 | 2.94 ± 0.09 |

Reactions of CN1CO[C@]2(CC[C@H]2Cl)S1

| product | reaction energy (eV) | barrier (eV) |
|---|---|---|
| C=[N+](C)[S-].O=C1CCC1Cl | +1.04 ± 0.03 | 1.03 ± 0.03 |
| CN1COC2(C=CC2)S1.Cl | +1.26 ± 0.03 | 2.79 ± 0.03 |